Hydrogen transfer between molecules, calculated barrier and reaction energy (gas phase, electronic energies; relative to the pair in contact; products in contact)

(barrier, reaction energy; kcal/mol)
- C[S-].N#CCC1=CC1 → CS.N#C[CH-]C1=CC1: 5.0 ± 0.6, -1.2 ± 0.6
- C=C(C)C1=CC1.[CH2-]C#N → C=C([CH2-])C1=CC1.CC#N: 18.1 ± 0.6, 8.0 ± 0.7
- COC1=CC1.[BH4-] → B.COC1[CH-]C1: 21.2 ± 0.4, 18.5 ± 0.4
- C#CCC1=CC1.[BH4-] → B.C#CC[C-]1CC1: 19.8 ± 0.5, 16.1 ± 0.5
- C=[N+]([O-])[O-].N#CCF → C[N+](=O)[O-].N#C[CH-]F: 22.6 ± 0.6, 18.9 ± 0.6
- NC(=O)C1=CC1.[C-]#N → C#N.N=C([O-])C1=CC1: 9.2 ± 0.6, 8.7 ± 0.6
- C1=CC1.C[O-] → CO.[C-]1=CC1: 0.7 ± 0.2, -2.3 ± 0.2
- N#CC1=CC1.[C-]#N → C#N.N#CC1=[C-]C1: 9.6 ± 0.5, 7.7 ± 0.5
- Clc1ccc(C2=CC2)cc1.[NH4+] → Clc1ccc([C+]2CC2)cc1.N: 10.3 ± 0.8, -1.3 ± 0.8
- C1=C(Cc2ccccc2)C1.[OH-] → O.[c-]1ccccc1CC1=CC1: 9.8 ± 0.5, 9.0 ± 0.4
- FCC1=CC1.[CH2-]C#N → CC#N.FCC1=C[CH-]1: 33.0 ± 0.6, 31.9 ± 0.6